Calculated reaction path (gas phase, electronic energies; machine-learned potential, ±0.03 eV)

C/C=C(Cl)\C=C1\[C@H]2N[C@@H]12 → C/C=C(/Cl)C=C=CC=N

17
reactant, positions in Å
C 0.327 3.080 0.516
C 0.426 1.882 1.405
C 0.290 0.604 1.023
Cl 0.462 -0.626 2.248
C 0.027 0.128 -0.323
C -0.107 -1.150 -0.677
C -0.587 -2.058 -1.694
N 0.331 -3.187 -1.398
C -0.359 -2.509 -0.274
H 1.288 3.593 0.462
H 0.021 2.834 -0.496
H -0.393 3.792 0.921
H 0.633 2.066 2.451
H -0.051 0.876 -1.098
H -1.476 -2.096 -2.297
H -0.193 -4.047 -1.583
H -1.031 -2.958 0.435

17
transition state, 1.04 eV above the reactant
C 0.433 3.064 0.559
C 0.649 1.790 1.309
C 0.385 0.549 0.861
Cl 0.725 -0.780 1.933
C -0.136 0.215 -0.441
C -0.454 -1.025 -0.872
C -1.027 -1.880 -1.754
N 0.323 -3.265 -0.822
C -0.702 -2.443 -0.395
H 1.379 3.593 0.436
H 0.002 2.913 -0.426
H -0.231 3.723 1.120
H 1.060 1.877 2.306
H -0.333 1.040 -1.110
H -1.070 -2.229 -2.769
H 0.027 -4.238 -0.691
H -1.423 -2.677 0.378

17
product, -1.88 eV relative to the reactant
C 0.064 3.322 0.393
C 0.883 2.218 0.980
C 0.846 0.928 0.622
Cl 1.892 -0.195 1.436
C -0.009 0.349 -0.410
C -0.008 -0.916 -0.761
C -0.050 -2.178 -1.115
N -0.951 -4.358 -0.834
C -0.935 -3.139 -0.456
H 0.713 4.074 -0.055
H -0.631 2.981 -0.369
H -0.511 3.820 1.175
H 1.573 2.490 1.767
H -0.687 1.021 -0.920
H 0.583 -2.556 -1.909
H -1.614 -4.890 -0.276
H -1.552 -2.745 0.353

Changing bonds at start, saddle and product (Å; atoms numbered as listed): C6–C9 1.44, 1.52, 2.43; C7–N8 1.48, 2.15, 2.38


C/C=C(\C)N1CCO1 → C=N/C(C)=C/C.C=O (retro-[2+2] cycloaddition)

19
reactant, positions in Å
C -1.670 2.134 0.357
C -1.032 0.783 0.441
C -0.178 0.247 -0.443
C 0.374 0.892 -1.674
N 0.194 -1.111 -0.337
C 0.271 -1.748 0.992
C 1.623 -2.278 0.551
O 1.674 -1.269 -0.482
H -2.748 2.048 0.210
H -1.518 2.685 1.284
H -1.271 2.734 -0.455
H -1.342 0.169 1.279
H 0.109 0.298 -2.548
H -0.002 1.901 -1.805
H 1.461 0.923 -1.618
H 0.352 -1.016 1.797
H -0.530 -2.456 1.188
H 1.583 -3.276 0.116
H 2.457 -2.188 1.240

19
transition state, 1.11 eV above the reactant
C -0.283 2.253 0.892
C -0.324 0.780 0.681
C -0.351 0.172 -0.578
C -0.283 1.017 -1.823
N -0.471 -1.131 -0.789
C -0.382 -2.045 0.365
C 1.110 -2.136 0.569
O 1.613 -2.176 -0.733
H -1.295 2.660 0.988
H 0.244 2.496 1.813
H 0.199 2.772 0.067
H -0.414 0.161 1.561
H -0.406 0.374 -2.688
H -1.057 1.784 -1.830
H 0.682 1.519 -1.895
H -0.936 -1.714 1.247
H -0.781 -3.003 0.040
H 1.453 -3.043 1.082
H 1.486 -1.267 1.124

19
product, -1.24 eV relative to the reactant
C -1.450 1.838 1.765
C -0.866 0.569 1.233
C -0.330 0.375 0.021
C -0.184 1.390 -1.069
N 0.255 -0.871 -0.319
C -0.449 -1.922 -0.199
C 2.599 -2.057 -1.157
O 2.279 -3.221 -1.160
H -2.483 1.679 2.078
H -0.901 2.181 2.644
H -1.446 2.641 1.033
H -0.839 -0.271 1.919
H -0.712 1.058 -1.963
H -0.569 2.362 -0.782
H 0.868 1.493 -1.336
H -1.492 -1.887 0.120
H 0.005 -2.882 -0.419
H 3.035 -1.579 -0.269
H 2.487 -1.424 -2.047

Changing bonds at start, saddle and product (Å; atoms numbered as listed): N5–O8 1.50, 2.33, 3.21; C6–C7 1.52, 1.51, 3.20